Calculated reaction path (gas phase, no zero-point energy; ±3 kJ/mol)

O/C=C1\CSCCC1CCP → C=C(C=O)C(CCP)CCS

26
reactant, positions in Å
O 3.581 1.216 0.607
C 2.248 1.240 0.330
C 1.438 0.193 0.152
C 1.902 -1.227 0.159
S 2.046 -1.838 -1.562
C 0.770 -0.785 -2.317
C -0.396 -0.546 -1.370
C -0.013 0.395 -0.209
C -0.930 0.189 1.001
C -2.403 0.441 0.691
P -3.450 0.126 2.188
H 3.902 0.311 0.555
H 1.883 2.256 0.270
H 1.196 -1.858 0.699
H 2.876 -1.371 0.624
H 0.453 -1.315 -3.213
H 1.215 0.163 -2.620
H -1.234 -0.122 -1.925
H -0.733 -1.508 -0.972
H -0.130 1.428 -0.550
H -0.805 -0.830 1.380
H -0.608 0.862 1.800
H -2.752 -0.246 -0.081
H -2.541 1.455 0.316
H -3.060 1.268 2.924
H -4.641 0.724 1.723

26
transition state, 155 kJ/mol above the reactant
O 3.576 0.784 -0.181
C 2.403 1.137 0.139
C 1.415 0.216 0.515
C 1.861 -1.121 0.596
S 2.378 -1.528 -1.468
C 1.021 -0.485 -2.117
C -0.210 -0.408 -1.207
C -0.004 0.447 0.065
C -1.054 0.143 1.130
C -2.486 0.418 0.678
P -3.686 0.016 2.032
H 3.249 -0.457 -1.041
H 2.122 2.192 0.021
H 1.147 -1.909 0.798
H 2.850 -1.295 0.999
H 0.759 -0.932 -3.074
H 1.431 0.504 -2.315
H -1.033 -0.010 -1.803
H -0.497 -1.424 -0.922
H -0.098 1.501 -0.220
H -0.962 -0.903 1.437
H -0.827 0.745 2.013
H -2.747 -0.218 -0.170
H -2.587 1.454 0.354
H -3.385 1.116 2.868
H -4.825 0.639 1.474

26
product, 53 kJ/mol relative to the reactant
O 3.665 0.985 0.373
C 2.476 1.122 0.202
C 1.444 0.120 0.590
C 1.793 -0.832 1.461
S 2.352 -1.510 -2.368
C 0.905 -0.413 -2.367
C -0.117 -0.621 -1.248
C 0.070 0.274 -0.015
C -1.035 0.032 1.020
C -2.427 0.437 0.545
P -3.665 0.205 1.905
H 2.967 -1.028 -1.285
H 2.085 2.042 -0.272
H 1.095 -1.582 1.805
H 2.806 -0.865 1.841
H 0.441 -0.632 -3.328
H 1.235 0.625 -2.416
H -1.108 -0.418 -1.659
H -0.106 -1.668 -0.936
H -0.019 1.314 -0.353
H -1.045 -1.024 1.304
H -0.786 0.592 1.925
H -2.754 -0.197 -0.282
H -2.423 1.468 0.188
H -3.289 1.326 2.679
H -4.746 0.879 1.294

Changing bonds at start, saddle and product (Å; atoms numbered as listed): O1-H12 0.96, 1.55, 2.70; C4-S5 1.83, 2.17, 3.93; S5-H12 3.54, 1.44, 1.34


CCC1(S)CC1=N → CCC(=S)C(C)=N

16
reactant, positions in Å
C 1.800 0.413 0.059
C 0.770 0.075 -1.009
C -0.597 -0.303 -0.473
S -1.864 -0.588 -1.709
C -0.733 -1.252 0.756
C -1.082 0.173 0.818
N -1.474 1.197 1.440
H 2.736 0.712 -0.410
H 1.461 1.234 0.687
H 2.018 -0.440 0.700
H 1.122 -0.743 -1.638
H 0.634 0.936 -1.665
H -2.121 0.701 -1.958
H 0.185 -1.571 1.229
H -1.526 -1.986 0.727
H -1.706 0.955 2.403

16
transition state, 136 kJ/mol above the reactant
C 1.983 -0.158 -0.589
C 0.732 0.385 -1.287
C -0.496 -0.124 -0.638
S -1.536 -1.158 -1.433
C -1.676 -0.605 1.428
C -0.855 0.320 0.706
N -0.383 1.499 1.044
H 2.872 0.261 -1.055
H 1.971 0.126 0.461
H 2.033 -1.243 -0.665
H 0.742 0.153 -2.351
H 0.694 1.469 -1.140
H -2.350 -1.127 -0.282
H -2.079 -0.285 2.381
H -1.463 -1.664 1.346
H -0.565 1.664 2.031

16
product, -114 kJ/mol relative to the reactant
C 2.026 -0.090 -0.911
C 0.684 0.501 -1.350
C -0.453 -0.232 -0.701
S -1.248 -1.435 -1.458
C -1.863 -0.624 1.427
C -0.802 0.152 0.703
N -0.156 1.140 1.200
H 2.845 0.449 -1.385
H 2.146 -0.012 0.167
H 2.093 -1.138 -1.200
H 0.576 0.412 -2.429
H 0.642 1.550 -1.062
H -2.806 -0.581 0.886
H -2.001 -0.221 2.428
H -1.591 -1.676 1.492
H -0.467 1.319 2.153

Changing bonds at start, saddle and product (Å; atoms numbered as listed): C3-C5 1.56, 2.43, 2.58; S4-H13 1.34, 1.41, 2.94; C5-H13 3.62, 1.91, 1.09


CCC(C)NC(=S)Cl → CCC(C)N=C=S.Cl (loss of hydrogen chloride)

18
reactant, positions in Å
C -1.889 0.122 -1.147
C -0.686 -0.772 -0.885
C 0.465 -0.040 -0.211
C 1.726 -0.883 -0.110
N 0.038 0.387 1.119
C 0.464 1.495 1.724
S 1.476 2.632 1.144
Cl -0.243 1.621 3.333
H -2.277 0.545 -0.221
H -1.616 0.952 -1.798
H -2.695 -0.432 -1.625
H -0.311 -1.184 -1.822
H -0.974 -1.630 -0.268
H 0.687 0.877 -0.758
H 2.505 -0.332 0.413
H 2.091 -1.139 -1.103
H 1.525 -1.807 0.433
H -0.559 -0.229 1.649

18
transition state, 132 kJ/mol above the reactant
C -1.873 0.165 -1.042
C -0.687 -0.766 -0.850
C 0.563 -0.060 -0.346
C 1.747 -0.993 -0.177
N 0.233 0.555 0.960
C 0.679 1.670 1.359
S 1.397 3.018 1.521
Cl -0.959 0.948 3.367
H -2.175 0.623 -0.100
H -1.630 0.964 -1.744
H -2.728 -0.379 -1.436
H -0.425 -1.251 -1.790
H -0.939 -1.562 -0.144
H 0.819 0.760 -1.019
H 2.618 -0.456 0.196
H 2.001 -1.442 -1.135
H 1.504 -1.789 0.525
H -0.419 0.178 1.723

18
product, 17 kJ/mol relative to the reactant
C -1.824 0.289 -0.969
C -0.685 -0.689 -0.733
C 0.648 -0.009 -0.461
C 1.773 -1.005 -0.248
N 0.529 0.834 0.729
C 0.969 1.881 1.118
S 1.473 3.236 1.733
Cl -1.625 -0.330 3.001
H -1.998 0.909 -0.091
H -1.604 0.947 -1.810
H -2.748 -0.241 -1.190
H -0.547 -1.324 -1.611
H -0.917 -1.350 0.104
H 0.891 0.654 -1.296
H 2.718 -0.496 -0.069
H 1.877 -1.634 -1.131
H 1.554 -1.643 0.608
H -0.758 0.155 2.183

Changing bonds at start, saddle and product (Å; atoms numbered as listed): N5-H18 1.01, 1.07, 2.06; C6-Cl8 1.76, 2.69, 3.89; Cl8-H18 2.52, 1.89, 1.29